Loss of hydrogen bromide, calculated barrier and reaction energy (gas phase, electronic energies; products apart; closed-shell steps only; from a machine-learned potential, ±0.6 kcal/mol)

(barrier, reaction energy; kcal/mol)
CC(Br)CN1COCN1 | Br.C=CCN1COCN1 | 59.1 | +27.7
CCCOC(C)Br | Br.C=COCCC | 37.6 | +23.0
C=C[C@@H](OC)[C@@](C)(Br)CC | Br.C=CC(OC)/C(C)=C\C | 54.0 | +21.9
O=C(Br)C1BNN(S)C1 | Br.O=C=C1BNN(S)C1 | 36.3 | +22.0
CC[C@@H](C)[C@@H](Br)OC | Br.CC/C(C)=C/OC | 35.4 | +22.1
CC[C@@H](C)[C@@](C)(Cl)Br | Br.C=C(Cl)C(C)CC | 47.9 | +18.0